Calculated reactions (electronic energies, gas phase; reactants and products apart; closed-shell steps only; machine-learned potential)

C=CC(C)(C)[C:1](F)([CH3:2])[Cl:3] → C=CC(C)(C)[C:1](F)=[CH2:2].[ClH:3] (loss of hydrogen chloride): broken C1–Cl3, C2–H4; formed Cl3–H4; barrier 211 ± 3 kJ/mol, energy change 89 ± 3 kJ/mol

C=CC(C)(C)[C:1](Cl)([CH3:2])[F:3] → C=CC(C)(C)[C:1](Cl)=[CH2:2].[FH:3] (loss of hydrogen fluoride): broken C1–F3, C2–H4; formed F3–H4; barrier 269 ± 3 kJ/mol, energy change 74 ± 3 kJ/mol

C[C:2](C)(C=[CH2:1])[C:3](F)(Cl)[CH3:4] → C[C:2](C)=C[CH3:1].F[C:3](Cl)=[CH2:4] (fragmentation): broken C2–C3, C4–H5; formed C1–H5; barrier 283 ± 3 kJ/mol, energy change 123 ± 3 kJ/mol

CC(C)(C(F)(Cl)[CH3:3])[CH:2]=[CH2:1] → CC1(C)[C@](F)(Cl)[CH2:3][C@H:2]1[CH3:1] (rearrangement): broken C3–H4; formed C1–H4, C2–C3; barrier 408 ± 3 kJ/mol, energy change 1 ± 3 kJ/mol

CC(C)(C(F)(Cl)[CH3:3])[CH:2]=[CH2:1] → CC1(C)C(F)(Cl)[CH2:3][CH2:1][CH2:2]1 (rearrangement): broken C3–H4; formed C1–C3, C2–H4; barrier 460 ± 3 kJ/mol, energy change -71 ± 3 kJ/mol

---

CCC/C(C(F)=[O:1])=C1\[NH:2][CH:3]1C → CCCC1=C(F)[O:1][CH:3](C)C1=[NH:2] ([1,5] shift of a group): broken N2–C3; formed O1–C3; barrier 127 ± 3 kJ/mol, energy change -59 ± 3 kJ/mol

CCC/C(C(F)=[O:1])=C1\N[CH:2]1C → CCC/C(C1=[C:2](C)N1)=C(\F)[OH:1] ([1,5] hydrogen shift): broken C2–H3; formed O1–H3; barrier 285 ± 3 kJ/mol, energy change 179 ± 3 kJ/mol

CCC/C(=C1\N[CH:3]1C)[C:1](=O)[F:2] → CCCC(C1=[C:3](C)N1)=[C:1]=O.[FH:2] (loss of hydrogen fluoride): broken C1–F2, C3–H4; formed F2–H4; barrier 295 ± 3 kJ/mol, energy change 249 ± 3 kJ/mol

CCC/[C:1](C(=O)F)=[C:2]1\N[CH:3]1C → CCC[C@@:1]1(C(=O)F)[C@H:2]2N[C@@:3]12C (rearrangement): broken C3–H4; formed C1–C3, C2–H4; barrier 360 ± 3 kJ/mol, energy change 98 ± 3 kJ/mol

---

CC1(O)C[CH:1]=[N:2]1.S=CCOC[SH:3] → CC1(O)C[CH2:1][N:2]1[S:3]COCC=S (addition): broken S3–H4; formed C1–H4, N2–S3; barrier 322 ± 4 kJ/mol, energy change -68 ± 4 kJ/mol

---

NC/[CH:3]=C/[NH:4]O.NC1O[CH:1]=[C:2]1O → NC[C@H:3](/C=[N:4]/O)[C@@:2]1(O)[C@H](N)O[CH2:1]1 (addition): broken N4–H5; formed C1–H5, C2–C3; barrier 100 ± 4 kJ/mol, energy change -197 ± 4 kJ/mol

---

C=C=C([SH:1])[N:2](C)C(C)C → C=C=C([S-:1])[NH+:2](C)C(C)C ([1,3] hydrogen shift): broken S1–H3; formed N2–H3; barrier 107 ± 3 kJ/mol, energy change 49 ± 3 kJ/mol

C=[C:1]=C(N(C)C(C)C)[SH:2] → C=[CH:1]C(N(C)C(C)C)=[S:2] ([1,3] hydrogen shift): broken S2–H3; formed C1–H3; barrier 130 ± 3 kJ/mol, energy change -131 ± 3 kJ/mol

CC(C)N(C)C(=[C:2]=[CH2:1])[SH:3] → CC(C)N(C)C1=[C:2]([CH3:1])[S:3]1 (rearrangement): broken S3–H4; formed C1–H4, C2–S3; barrier 182 ± 3 kJ/mol, energy change 27 ± 3 kJ/mol

C=[C:1]=C(S)[N:2](C)[CH:3](C)[CH3:4] → C=[CH:1]/C(S)=[N:2]\C.C[CH:3]=[CH2:4] (loss of propene): broken N2–C3, C4–H5; formed C1–H5; barrier 211 ± 3 kJ/mol, energy change 3 ± 3 kJ/mol

C=[C:1]=C(S)[N:2](C)[CH:3](C)C → C=[C:1](/C(S)=[N:2]/C)[CH:3](C)C ([1,3] shift of a group): broken N2–C3; formed C1–C3; barrier 288 ± 3 kJ/mol, energy change -120 ± 3 kJ/mol

---

CC1=C[CH2:1]C(N)=C(C)[NH:2]1 → CC1=C[CH-:1]C(N)=C(C)[NH2+:2]1 (hydrogen shift): broken C1–H3; formed N2–H3; barrier 239 ± 3 kJ/mol, energy change 197 ± 3 kJ/mol

CC1=[CH:1]C[C:2](N)=[C:3](C)[NH:4]1 → CC1=[N:4][C@@H:3](C)[C@:2]2(N)C[C@H:1]12 (rearrangement): broken N4–H5; formed C1–C2, C3–H5; barrier 270 ± 3 kJ/mol, energy change 46 ± 3 kJ/mol

CC1=CCC([NH2:1])=[C:2](C)N1 → CC1=CCC(=[NH:1])[CH:2](C)N1 (rearrangement): broken N1–H3; formed C2–H3; barrier 293 ± 3 kJ/mol, energy change 4 ± 3 kJ/mol

CC1=C[CH2:1][C:2](N)=[C:3](C)[NH:4]1 → CC(C=[CH2:1])=[NH:4].C[C:3]#[C:2]N (retro-[4+2] cycloaddition): broken C1–C2, C3–N4; barrier 356 ± 3 kJ/mol, energy change 240 ± 3 kJ/mol

CC1=[CH:1]CC(N)=[C:2]([CH3:3])[NH:4]1 → CC([CH2:1]CC(N)=[C:2]=[CH2:3])=[NH:4] (rearrangement): broken C2–N4, C3–H5; formed C1–H5; barrier 377 ± 9 kJ/mol, energy change 128 ± 3 kJ/mol